Calculated barriers (electronic energies, gas phase; closed-shell steps only; machine-learned potential, ±0.7 kcal/mol)

product, barrier (kcal/mol)

# NCC(=O)c1ccccc1
N[C@H]1C(=O)[C@H]2C=CC=C[C@@H]12	71
C=N.O=Cc1ccccc1	98